Easiest reactions found, calculated (electronic energies, gas phase; reactants and products apart; closed-shell steps only; from a machine-learned potential)

**C/C=C(\SN=S)C(C)Cl**
→ C=C[C@@]1([C@@H](C)Cl)SN1S: Ea = 34 ± 2 kcal/mol; reaction energy 6 ± 2 kcal/mol

**C=C(C)C(O)NCC**
→ C=C(C)C=O.CCN: Ea = 39 ± 1 kcal/mol; reaction energy 10 ± 1 kcal/mol
→ C=C(C)/C=N/CC.O: Ea = 51 ± 1 kcal/mol; reaction energy 5 ± 1 kcal/mol
→ C=C(C)/C=N\CC.O: Ea = 53 ± 1 kcal/mol; reaction energy 13 ± 1 kcal/mol
→ CCN/C=C(\C)CO: Ea = 60 ± 1 kcal/mol; reaction energy 4 ± 1 kcal/mol
→ C[C@@H]1N[C@@H](O)C1(C)C: Ea = 96 ± 1 kcal/mol; reaction energy -1 ± 1 kcal/mol

**CB1C=CC(=O)C(Cl)=C1Cl**
→ CB(Cl)C1=C(Cl)C(=O)C=C1: Ea = 52 ± 1 kcal/mol; reaction energy -18 ± 1 kcal/mol
→ CB1C(Cl)=C(Cl)[C@@]23O[C@@H]2[C@@H]13: Ea = 86 ± 1 kcal/mol; reaction energy 77 ± 1 kcal/mol
→ C=[B-]1C=CC(=[OH+])C(Cl)=C1Cl: Ea = 98 ± 1 kcal/mol; reaction energy 18 ± 1 kcal/mol

**OC[C@@H]1CO[C@@H](F)P1**
→ F.OCC1COC=P1: Ea = 45 ± 1 kcal/mol; reaction energy 10 ± 1 kcal/mol
→ OCC(CO)/P=C/F: Ea = 63 ± 1 kcal/mol; reaction energy 20 ± 1 kcal/mol
→ C=C1COC(F)P1.O: Ea = 67 ± 1 kcal/mol; reaction energy 12 ± 1 kcal/mol
→ O=CPC(CO)CF: Ea = 81 ± 1 kcal/mol; reaction energy 8 ± 1 kcal/mol
→ C=C(CO)PC(O)F: Ea = 85 ± 1 kcal/mol; reaction energy 10 ± 1 kcal/mol

**CCOC(=S)Br.CSB(C)C**
→ CCOC(C)(Br)SB(C)SC: Ea = 45 ± 1 kcal/mol; reaction energy -27 ± 1 kcal/mol

**C=C1C[C@@H](N)[C@H](C)O1**
→ C=CC(N)CC(C)=O: Ea = 55 ± 1 kcal/mol; reaction energy 1 ± 1 kcal/mol
→ C=C1C=CC(C)O1.N: Ea = 65 ± 1 kcal/mol; reaction energy 12 ± 1 kcal/mol
→ C=CC(N)CC(=C)O: Ea = 69 ± 1 kcal/mol; reaction energy 11 ± 1 kcal/mol
→ CC1=[O+][C-](C)C(N)C1: Ea = 82 ± 1 kcal/mol; reaction energy 46 ± 1 kcal/mol
→ C#CC[C@@H](N)[C@H](C)O: Ea = 86 ± 1 kcal/mol; reaction energy 27 ± 1 kcal/mol
→ C=C(C)OC(C)C=N: Ea = 100 ± 1 kcal/mol; reaction energy 13 ± 1 kcal/mol
→ C=C(CC=N)OCC: Ea = 103 ± 1 kcal/mol; reaction energy 16 ± 1 kcal/mol

**C1O[C@@H]2N[C@@H]2S1.C=C=C=C(N)Br**
→ N[C@@H](Br)C#CC[C@]12N[C@H]1OCS2: Ea = 67 ± 1 kcal/mol; reaction energy -33 ± 1 kcal/mol

**CC#CC(=O)C1(C)OCS1**
→ C=O.CC#CC(=O)C(C)=S: Ea = 38 ± 1 kcal/mol; reaction energy 12 ± 1 kcal/mol
→ CC#C/C(O)=C(\C)OC=S: Ea = 52 ± 2 kcal/mol; reaction energy -3 ± 1 kcal/mol
→ C=C=C=C(O)C1(C)OCS1: Ea = 62 ± 1 kcal/mol; reaction energy 18 ± 1 kcal/mol
→ C=C1OCS1.CC=C=C=O: Ea = 63 ± 1 kcal/mol; reaction energy 28 ± 1 kcal/mol